Lowest calculated barriers found (electronic energies, gas phase; reactants and products apart; closed-shell steps only; from a machine-learned potential)

Reactant: N/C=C1\NOC1=O
Product: N=C(C=[NH2+])C(=O)[O-]
Barrier: 21 ± 2 kcal/mol
Reaction energy: -18 ± 1 kcal/mol

Reactant: CC(=O)[SiH2]Cl.CN(C)C
Product: C[C-](O)[SiH](Cl)[N+](C)(C)C
Barrier: 43 ± 1 kcal/mol
Reaction energy: 16 ± 1 kcal/mol

Reactant: CC(=O)[SiH2]Cl.CN(C)C
Product: CC(=O)[SiH2]CN(C)C.Cl
Barrier: 58 ± 1 kcal/mol
Reaction energy: 26 ± 1 kcal/mol

Reactant: CN(O)C(=S)C(F)N=C=O
Product: CN(O)C1SC(=O)N=C1F
Barrier: 52 ± 1 kcal/mol
Reaction energy: 2 ± 1 kcal/mol

Reactant: CN(O)C(=S)C(F)N=C=O
Product: CN1O[C@@]1(S)[C@@H](F)N=C=O
Barrier: 59 ± 1 kcal/mol
Reaction energy: 22 ± 1 kcal/mol

Reactant: CN(O)C(=S)C(F)N=C=O
Product: CN(O)/C(S)=C(\F)N=C=O
Barrier: 63 ± 1 kcal/mol
Reaction energy: 19 ± 1 kcal/mol

Reactant: CN(O)C(=S)C(F)N=C=O
Product: C=NC(=S)C(F)N=C=O.O
Barrier: 70 ± 1 kcal/mol
Reaction energy: -11 ± 1 kcal/mol

Reactant: CN(O)C(=S)C(F)N=C=O
Product: CN(O)c1sc(=O)[nH]c1F
Barrier: 72 ± 1 kcal/mol
Reaction energy: 3 ± 1 kcal/mol

Reactant: CC1CNS1.CCNCF
Product: CCN(CF)CC(C)SN
Barrier: 72 ± 1 kcal/mol
Reaction energy: -26 ± 1 kcal/mol

Reactant: FC(F)[SiH2]Cl.NO
Product: N.O[SiH](Cl)C(F)F
Barrier: 66 ± 2 kcal/mol
Reaction energy: -83 ± 1 kcal/mol

Reactant: CCC(C)(C)OCC(C)O
Product: C.CCC(C)(C)O/C=C\O
Barrier: 117 ± 1 kcal/mol
Reaction energy: 19 ± 1 kcal/mol

Reactant: Cl[SiH2]c1ccco1.O=CO
Product: OCO[SiH](Cl)c1ccco1
Barrier: 34 ± 1 kcal/mol
Reaction energy: -31 ± 1 kcal/mol

Reactant: Cl[SiH2]c1ccco1.O=CO
Product: O=CO[C@@H]1C=CO[C@H]1[SiH2]Cl
Barrier: 38 ± 1 kcal/mol
Reaction energy: 6 ± 1 kcal/mol

Reactant: Cl[SiH2]c1ccco1.O=CO
Product: O=COC1CC=C([SiH2]Cl)O1
Barrier: 38 ± 1 kcal/mol
Reaction energy: 0 ± 1 kcal/mol

Reactant: Cl[SiH2]c1ccco1.O=CO
Product: O=COC1([SiH2]Cl)CC=CO1
Barrier: 38 ± 1 kcal/mol
Reaction energy: 2 ± 1 kcal/mol

Reactant: Cl[SiH2]c1ccco1.O=CO
Product: O[C@@H]1O[C@]2([SiH2]Cl)C=C[C@H]1O2
Barrier: 40 ± 1 kcal/mol
Reaction energy: 25 ± 1 kcal/mol

Reactant: Cl[SiH2]c1ccco1.O=CO
Product: O[C@@H]1O[C@@H]2C=C[C@@]1([SiH2]Cl)O2
Barrier: 40 ± 1 kcal/mol
Reaction energy: 23 ± 1 kcal/mol

Reactant: Cl[SiH2]c1ccco1.O=CO
Product: O=COC1C=C([SiH2]Cl)OC1
Barrier: 42 ± 1 kcal/mol
Reaction energy: 4 ± 1 kcal/mol

Reactant: Cl[SiH2]c1ccco1.O=CO
Product: O=C(O)C1([SiH2]Cl)C=CCO1
Barrier: 51 ± 1 kcal/mol
Reaction energy: -2 ± 1 kcal/mol

Reactant: CBC.CN(C)[SiH2]Cl
Product: CB(C)Cl.CN(C)[SiH3]
Barrier: 14 ± 1 kcal/mol
Reaction energy: 3 ± 1 kcal/mol